Calculated barriers (gas phase, electronic energies; machine-learned potential)

CCSC(C)C(C)=S
  C/C=C(/C)S.CC=S   Ea = 38 ± 1 kcal/mol
  CCS/C(C)=C(\C)S   Ea = 59 ± 1 kcal/mol
  C=C(S)C(C)SCC   Ea = 62 ± 1 kcal/mol
  C[C@H]1SCC[C@@]1(C)S   Ea = 63 ± 1 kcal/mol
  CCSCCC(C)=S   Ea = 94 ± 2 kcal/mol